Calculated reactions, lowest barriers found (gas phase, no zero-point energy; products apart; machine-learned potential, ±0.6 kcal/mol)

Reactions of C=C[C@@H](C=S)[C@@H](O)F
→ C/C=C\C=S.O=CF: barrier 37.4 kcal/mol, ΔE 1.4 kcal/mol
→ C=CC(C=O)C=S.F: barrier 47.3 kcal/mol, ΔE 12.2 kcal/mol
→ C=C[C@@H]1[C@H](F)O[C@H]1S: barrier 50.1 kcal/mol, ΔE 7.9 kcal/mol
→ C=C/C(C=S)=C\O.F: barrier 54.8 kcal/mol, ΔE 5.7 kcal/mol
→ OC(F)C1=CSCC1: barrier 57.6 kcal/mol, ΔE -21.2 kcal/mol
→ C=C/C(=C/S)C(O)F: barrier 58.8 kcal/mol, ΔE -2.5 kcal/mol